Calculated relative energies of isomers, kcal/mol (gas phase, electronic energies; best shapes found; ±0.6 kcal/mol)

| isomer | energy |
|---|---|
| CP1C[C@@H](C(C)(C)[C@@H]2BO2)S1 | 0.0 |
| CP1CC2[S+]3[BH2-]C3(O1)C2(C)C | 15.0 |
| CP1CC(C(C)(C)C2=[O+][BH2-]2)S1 | 17.9 |
| CPCC(=S)C(C)(C)C1=[O+][BH2-]1 | 37.8 |

| isomer | energy |
|---|---|
| CCC(=N)C(=O)Br | 0.0 |
| N=CCCC(=O)Br | 0.1 |
| N=C1CCC1(O)Br | 18.4 |
| NC1=CCC1(O)Br | 22.2 |